[R]CC(=O)F with borohydride: calculated barriers for 5 substituents R (gas phase, no zero-point energy; relative to the pair in contact; products in contact; closed-shell steps only; lowest routes found)

R = acetoxy: CC(=O)OCC(=O)F.[BH4-] → BO[C-](F)COC(C)=O.[H][H]

R,barrier / kJ/mol,reaction energy / kJ/mol
acetoxy,326 ± 9,137 ± 3
4-pyridyl,348 ± 9,149 ± 3
trifluoromethyl,314 ± 9,129 ± 3
vinyl,330 ± 9,168 ± 2
4-methylphenyl,337 ± 9,156 ± 4